Calculated reaction path (gas phase, no zero-point energy; ±0.03 eV)

C[C@]1(O)CN[C@](C)(CN)O1 → CC(=O)CNC(C)(O)CN

Start (Å)
C 1.82 2.06 -0.61
C 0.80 1.35 0.24
O 0.27 2.21 1.24
C 1.27 0.10 0.98
N 0.05 -0.68 1.14
C -0.72 -0.40 -0.06
C -2.20 -0.30 0.22
C -0.39 -1.44 -1.13
N -0.85 -2.76 -0.70
O -0.24 0.87 -0.58
H 2.23 1.37 -1.35
H 1.35 2.89 -1.13
H 2.62 2.44 0.01
H -0.27 2.86 0.78
H 1.73 0.33 1.93
H 1.99 -0.44 0.36
H -0.46 -0.29 1.93
H -2.72 -0.00 -0.69
H -2.59 -1.26 0.54
H -2.38 0.45 0.99
H 0.68 -1.38 -1.33
H -0.91 -1.16 -2.05
H -0.36 -3.01 0.15
H -0.63 -3.45 -1.39

Saddle point (Å), 1.83 eV above the start
C 2.03 1.92 -0.61
C 1.02 1.42 0.37
O 0.38 2.30 1.11
C 1.26 0.05 1.00
N -0.05 -0.57 1.18
C -0.82 -0.28 -0.01
C -2.30 -0.24 0.27
C -0.46 -1.26 -1.12
N -0.79 -2.61 -0.69
O -0.39 1.03 -0.50
H 2.32 1.16 -1.34
H 1.64 2.80 -1.12
H 2.92 2.22 -0.05
H -0.57 1.85 0.32
H 1.75 0.18 1.96
H 1.88 -0.58 0.36
H -0.50 -0.11 1.97
H -2.84 0.05 -0.63
H -2.63 -1.22 0.58
H -2.51 0.49 1.06
H 0.60 -1.12 -1.37
H -1.04 -1.01 -2.00
H -0.27 -2.84 0.14
H -0.55 -3.28 -1.40

Product (Å), +0.23 eV from the start
C 2.66 2.29 0.19
C 1.33 1.71 0.59
O 0.40 2.41 0.93
C 1.21 0.20 0.57
N -0.10 -0.32 0.85
C -1.03 -0.34 -0.28
C -2.44 -0.38 0.27
C -0.72 -1.54 -1.17
N -0.87 -2.77 -0.42
O -0.87 0.78 -1.15
H 2.83 2.09 -0.87
H 2.67 3.36 0.36
H 3.46 1.80 0.74
H -1.00 1.58 -0.62
H 1.93 -0.18 1.30
H 1.56 -0.16 -0.41
H -0.51 0.22 1.60
H -3.15 -0.41 -0.56
H -2.58 -1.26 0.89
H -2.64 0.52 0.86
H 0.27 -1.39 -1.60
H -1.44 -1.53 -1.99
H -0.24 -2.75 0.38
H -0.63 -3.57 -0.99

Bond lengths, start to saddle to product (Å; atoms in order): C2–O10 1.41, 1.69, 2.94; O3–H14 0.96, 1.31, 2.25; O10–H14 2.42, 1.17, 0.96


NC1(Br)CC1=C=O → NC1=C(C(=O)Br)C1 ([1,3] shift of a group)

Start (Å)
N 0.19 -1.70 0.07
C 0.28 -0.34 -0.26
Br 1.10 0.07 -2.00
C 0.56 0.66 0.82
C -0.78 0.57 0.18
C -1.77 1.27 -0.28
O -2.71 1.85 -0.65
H 1.10 -2.15 0.03
H -0.44 -2.19 -0.55
H 0.64 0.27 1.83
H 1.18 1.51 0.57

Saddle point (Å), 1.00 eV above the start
N 0.23 -1.77 -0.09
C 0.02 -0.54 0.27
Br 0.74 0.65 -2.23
C 0.52 0.59 1.04
C -0.93 0.43 0.51
C -1.56 1.17 -0.41
O -2.24 1.83 -1.04
H 1.18 -2.09 -0.12
H -0.41 -2.19 -0.76
H 0.63 0.50 2.11
H 1.19 1.24 0.49

Product (Å), -0.15 eV from the start
N -0.15 -1.95 0.55
C 0.07 -0.67 0.28
Br -0.59 3.05 -1.37
C 0.99 0.47 0.57
C -0.23 0.47 -0.31
C -1.13 1.17 -1.16
O -2.09 0.75 -1.71
H 0.48 -2.46 1.14
H -0.93 -2.43 0.13
H 0.95 0.94 1.55
H 1.98 0.47 0.11

Changing bonds at start, saddle and product (Å; atoms numbered as listed): C2–Br3 1.97, 2.87, 4.12; Br3–C6 3.55, 2.98, 1.97


O=P([O-])(O)OCC1CO1.[N-]=[N+]=N → [N-]=[N+]=NCC([O-])COP(=O)(O)O

Start (Å)
C 0.58 0.90 -1.29
O 0.20 -0.35 -1.83
P 0.17 -1.60 -0.78
O 1.55 -1.96 -0.39
O -0.86 -1.30 0.25
O -0.43 -2.71 -1.78
C -0.63 1.72 -0.96
C -1.06 1.92 0.42
O -0.35 2.96 -0.28
H 1.17 1.42 -2.05
H 1.21 0.78 -0.40
H -0.46 -1.09 1.80
H 0.31 -3.24 -2.08
H -1.36 1.80 -1.75
H -2.10 2.14 0.62
H -0.51 1.43 1.21
N -0.27 -0.85 2.82
N 0.93 -0.80 3.06
N 2.01 -0.71 3.41

Saddle point (Å), 2.58 eV above the start
C 0.77 0.50 -1.01
O 0.15 -0.71 -1.44
P 0.47 -2.02 -0.55
O 1.79 -2.59 -0.88
O 0.11 -1.71 0.87
O -0.69 -2.99 -1.12
C -0.29 1.58 -0.72
C -1.36 1.09 0.14
O 0.18 2.56 0.11
H 1.44 0.85 -1.79
H 1.34 0.36 -0.10
H -0.11 -0.44 1.64
H -0.26 -3.59 -1.74
H -0.71 1.92 -1.70
H -2.08 1.83 0.46
H -1.60 0.04 0.28
N -0.48 0.51 2.04
N 0.38 1.24 2.53
N 1.06 2.00 3.00

Product (Å), +0.43 eV from the start
C 0.85 0.55 -0.89
O 0.22 -0.73 -1.26
P 0.63 -2.05 -0.55
O 1.90 -2.68 -0.92
O 0.50 -1.79 0.99
O -0.61 -2.98 -0.92
C -0.18 1.65 -0.61
C -1.30 1.10 0.30
O 0.44 2.68 -0.03
H 1.49 0.85 -1.71
H 1.45 0.41 0.00
H 0.03 -0.97 1.26
H -0.27 -3.74 -1.40
H -0.70 1.87 -1.57
H -1.99 1.92 0.50
H -1.84 0.25 -0.12
N -0.74 0.60 1.58
N -0.15 1.44 2.27
N 0.35 2.06 3.08

Bond lengths, start to saddle to product (Å; atoms in order): C8–O9 1.44, 2.13, 2.38; H12–N17 1.06, 1.09, 1.78; O5–H12 1.61, 1.50, 0.99; C8–N17 3.75, 2.17, 1.48